Isomers, calculated energies in kcal/mol (electronic energies, gas phase; best shapes found; ±0.7 kcal/mol)

CC/N=C(/N=C/N)C(C)=O < CC/N=C(/NC=N)C(C)=O < C/C=N/C(/N=C/N)=C(/C)O
0.0, 2.8, 3.8